Easiest reactions found, calculated (gas phase, no zero-point energy; products apart; closed-shell steps only)

Start: OC1=C(Cl)[C@@H]2C[C@@H]2O1
- C=C/C=C(/Cl)C(=O)O: ΔE -27.7 ± 0.6 kcal/mol, barrier 36.6 ± 0.6 kcal/mol
- O=C=C(Cl)[C@@H]1C[C@@H]1O: ΔE 11.1 ± 0.6 kcal/mol, barrier 57.3 ± 0.6 kcal/mol
- O=C1O[C@H]2C[C@H]2[C@H]1Cl: ΔE -22.3 ± 0.6 kcal/mol, barrier 60.1 ± 0.6 kcal/mol  ([1,3] hydrogen shift)
- O=C1OCCC=C1Cl: ΔE -32.8 ± 0.6 kcal/mol, barrier 75.9 ± 2.1 kcal/mol
- O=C(O)C(Cl)C1C=C1: ΔE 7.5 ± 0.6 kcal/mol, barrier 80.3 ± 0.6 kcal/mol

Start: C[C@@H]1OC(C)(C)C[C@H]1N
- C=C(C)C[C@@H](N)[C@H](C)O: ΔE 13.2 ± 0.6 kcal/mol, barrier 65.1 ± 0.6 kcal/mol
- C=CC(N)CC(C)(C)O: ΔE 13.8 ± 0.6 kcal/mol, barrier 69.6 ± 0.6 kcal/mol
- CC1C=CC(C)(C)O1.N: ΔE 15.4 ± 0.6 kcal/mol, barrier 72.8 ± 0.6 kcal/mol  (loss of ammonia)
- CC(=O)C(N)CC(C)C: ΔE 0.7 ± 0.6 kcal/mol, barrier 87.8 ± 2.1 kcal/mol
- CC1OC(C)(C)CC1=N.[H][H]: ΔE 27.6 ± 0.6 kcal/mol, barrier 92.6 ± 0.6 kcal/mol  (loss of hydrogen)
- CC(C=N)OC(C)(C)C: ΔE 15.1 ± 0.6 kcal/mol, barrier 101.0 ± 0.6 kcal/mol
- CCOC(C)(C)CC=N: ΔE 17.2 ± 0.6 kcal/mol, barrier 101.0 ± 0.6 kcal/mol
- C=C(C)O[C@@H](C)[C@@H](C)N: ΔE 16.1 ± 0.6 kcal/mol, barrier 106.2 ± 0.7 kcal/mol
- C[C@@H]1CC[C@@H](N)[C@H](C)O1: ΔE -1.3 ± 0.6 kcal/mol, barrier 126.9 ± 0.8 kcal/mol